Calculated reaction path (electronic energies, gas phase; machine-learned potential, ±0.6 kcal/mol)

ONCC1CCNC1 → N=CC1CCNC1.O (loss of water)

Start (Å)
O 2.1 -1.3 0.5
N 2.0 0.1 0.2
C 1.0 0.6 1.2
C -0.4 0.5 0.7
C -1.0 -0.9 0.5
C -1.1 -0.9 -1.1
N -1.5 0.4 -1.5
C -0.7 1.3 -0.6
H 1.9 -1.7 -0.4
H 2.9 0.4 0.5
H 1.3 1.7 1.3
H 1.1 0.1 2.2
H -1.0 1.0 1.5
H -0.3 -1.7 0.9
H -2.0 -1.0 0.9
H -1.8 -1.7 -1.4
H -0.1 -1.2 -1.5
H -2.4 0.5 -1.3
H 0.3 1.5 -1.1
H -1.2 2.2 -0.5

Saddle point (Å), 58.6 kcal/mol above the start
O 2.2 -1.3 1.7
N 1.9 -0.1 0.1
C 1.0 0.6 0.9
C -0.4 0.5 0.5
C -0.9 -0.9 0.2
C -1.3 -0.8 -1.3
N -1.7 0.6 -1.6
C -0.8 1.4 -0.7
H 2.6 -2.1 2.0
H 2.8 0.3 0.2
H 1.4 1.6 1.3
H 1.3 -0.2 1.8
H -1.0 0.9 1.4
H -0.1 -1.6 0.3
H -1.8 -1.1 0.7
H -2.0 -1.5 -1.6
H -0.4 -1.0 -1.9
H -2.6 0.7 -1.2
H 0.2 1.5 -1.3
H -1.2 2.4 -0.5

Product (Å), -33.8 kcal/mol from the start
O 2.0 -2.8 1.0
N 2.0 0.1 0.6
C 1.1 1.1 0.7
C -0.4 0.9 0.6
C -0.9 -0.5 0.5
C -1.3 -0.7 -0.9
N -1.8 0.6 -1.3
C -0.9 1.6 -0.7
H 2.3 -3.2 0.2
H 2.9 0.5 0.6
H 1.5 2.1 0.7
H 2.0 -1.8 0.8
H -0.8 1.4 1.5
H -0.1 -1.3 0.8
H -1.7 -0.7 1.2
H -2.0 -1.5 -1.1
H -0.4 -0.9 -1.6
H -2.7 0.7 -0.9
H -0.1 1.8 -1.4
H -1.4 2.5 -0.5

Changing bonds at start, saddle and product (Å; atoms numbered as listed): O1–N2 1.44, 2.05, 2.92; C3–H12 1.09, 1.23, 3.04; O1–H12 2.44, 1.47, 0.97


COC(N)(O)OC[SiH3] → COC(N)=O.OC[SiH3]

Start (Å)
C -1.5 1.7 -0.4
O -1.6 0.5 0.4
C -0.6 0.2 1.2
N -1.0 -0.9 2.0
O -0.2 1.3 2.0
O 0.6 -0.0 0.4
C 0.5 -1.1 -0.5
Si 2.0 -1.0 -1.6
H -1.3 2.6 0.2
H -2.4 1.8 -1.0
H -0.6 1.6 -1.1
H -1.5 -1.6 1.4
H -0.2 -1.3 2.5
H 0.6 1.6 1.7
H -0.4 -0.9 -1.1
H 0.4 -2.0 -0.0
H 3.2 -1.2 -0.8
H 1.9 -2.1 -2.6
H 2.1 0.3 -2.3

Saddle point (Å), 31.0 kcal/mol above the start
C -2.3 0.9 0.2
O -1.6 -0.1 1.0
C -0.4 0.3 1.6
N 0.0 -0.6 2.5
O -0.1 1.5 1.7
O 0.8 0.3 0.0
C 0.5 -0.1 -1.2
Si 2.0 -1.1 -1.9
H -2.6 1.7 0.9
H -3.1 0.4 -0.2
H -1.6 1.3 -0.6
H -0.2 -1.6 2.3
H 1.0 -0.4 2.8
H 0.5 1.5 0.7
H 0.3 0.7 -1.9
H -0.3 -0.8 -1.2
H 2.3 -2.2 -1.0
H 1.8 -1.6 -3.3
H 3.2 -0.2 -1.9

Product (Å), -18.5 kcal/mol from the start
C -3.6 0.8 1.1
O -2.7 -0.2 1.3
C -1.4 0.0 0.9
N -0.6 -1.0 1.1
O -1.1 1.1 0.5
O 1.6 0.5 0.1
C 1.8 0.2 -1.3
Si 3.4 -0.8 -1.5
H -3.3 1.7 1.7
H -4.6 0.5 1.5
H -3.6 1.1 0.1
H -1.0 -1.8 1.7
H 0.4 -0.9 1.0
H 0.8 1.0 0.2
H 1.8 1.1 -1.9
H 0.9 -0.4 -1.7
H 3.4 -2.0 -0.6
H 3.5 -1.2 -2.9
H 4.5 0.1 -1.1

Changing bonds at start, saddle and product (Å; atoms numbered as listed): C3–O6 1.43, 2.00, 3.19; O5–H14 0.96, 1.09, 1.87; O6–H14 2.07, 1.38, 0.97


C/C=C/[C@H]1C[C@@H](CC)O1 → C/C=C/C=O.C=CCC (retro-[2+2] cycloaddition)

Start (Å)
C -1.0 3.0 -1.4
C -0.4 2.0 -0.5
C -1.1 1.4 0.5
C -0.5 0.4 1.4
C -0.8 -1.1 1.1
C 0.7 -1.3 1.2
C 1.5 -2.0 0.1
C 1.1 -1.6 -1.3
O 0.9 0.1 1.2
H -2.0 3.2 -1.2
H -0.9 2.7 -2.4
H -0.4 4.0 -1.3
H 0.7 1.8 -0.6
H -2.1 1.6 0.6
H -0.6 0.6 2.4
H -1.4 -1.7 1.9
H -1.2 -1.3 0.1
H 1.0 -1.7 2.2
H 1.3 -3.1 0.2
H 2.5 -1.9 0.3
H 1.8 -2.0 -2.1
H 0.1 -1.9 -1.6
H 1.2 -0.5 -1.4

Saddle point (Å), 58.5 kcal/mol above the start
C -1.1 3.3 -1.2
C -0.4 2.2 -0.5
C -0.9 1.5 0.5
C -0.1 0.5 1.2
C -0.8 -1.2 0.8
C 0.5 -1.6 1.1
C 1.5 -2.2 0.2
C 1.2 -1.9 -1.3
O 1.2 0.3 0.9
H -2.1 3.4 -0.8
H -1.2 3.1 -2.3
H -0.6 4.3 -1.1
H 0.6 2.0 -0.8
H -1.9 1.7 0.9
H -0.4 0.4 2.3
H -1.6 -1.3 1.6
H -1.2 -1.3 -0.2
H 0.7 -1.7 2.2
H 1.4 -3.3 0.4
H 2.5 -1.9 0.5
H 2.0 -2.4 -1.9
H 0.3 -2.4 -1.6
H 1.2 -0.9 -1.5

Product (Å), 3.5 kcal/mol from the start
C -0.9 3.0 -1.6
C 0.1 2.3 -0.7
C -0.2 1.8 0.5
C 0.9 1.1 1.3
C -1.4 -1.5 0.9
C -0.2 -2.1 1.3
C 1.0 -2.3 0.4
C 0.8 -1.8 -1.1
O 2.0 0.9 1.0
H -1.9 3.0 -1.1
H -1.0 2.4 -2.5
H -0.6 4.0 -1.8
H 1.1 2.1 -1.1
H -1.2 1.9 1.0
H 0.6 0.9 2.4
H -2.2 -1.4 1.6
H -1.5 -1.1 -0.1
H -0.1 -2.4 2.3
H 1.2 -3.3 0.4
H 1.8 -1.8 0.8
H 1.7 -2.0 -1.7
H -0.0 -2.3 -1.6
H 0.6 -0.7 -1.1

Bond lengths, start to saddle to product (Å; atoms in order): C4–C5 1.54, 1.91, 3.44; C6–O9 1.45, 2.08, 3.66